Calculated reactions, lowest barriers found (gas phase, electronic energies; reactants and products apart; closed-shell steps only)

Reactions of CO[C@@](F)(Cl)[C@@H]1O[C@H]1N
- CO[C@@](F)(Cl)[C@H](O)C=N: barrier 146 ± 3 kJ/mol, ΔE -55 ± 3 kJ/mol
- CO[C@@](F)(Cl)[C@H](N)C=O: barrier 194 ± 3 kJ/mol, ΔE -69 ± 3 kJ/mol
- COC(F)(Cl)COC=N: barrier 241 ± 3 kJ/mol, ΔE -57 ± 3 kJ/mol
- CO/C(Cl)=C1\OC1N.F: barrier 280 ± 3 kJ/mol, ΔE 129 ± 3 kJ/mol  (loss of hydrogen fluoride)

Reactions of C/C=C\SSC.C/N=C(/O)C12[CH-][S+]1O2
- C=N[C@@](O)([C@H](CC)SSC)[C@]12[CH-][S+]1O2: barrier 167 ± 4 kJ/mol, ΔE -58 ± 4 kJ/mol  (addition)
- C=N[C@@](O)([C@@H](C)CSSC)[C@@]12[CH-][S+]1O2: barrier 167 ± 4 kJ/mol, ΔE -61 ± 4 kJ/mol  (addition)
- C=N[C@@](O)([C@H](C)CSSC)[C@]12[CH-][S+]1O2: barrier 173 ± 4 kJ/mol, ΔE -60 ± 4 kJ/mol  (addition)

Reactions of O=C1CNCC=N1
- [O-]C1=NCC=[NH+]C1: barrier 173 ± 2 kJ/mol, ΔE 118 ± 2 kJ/mol  ([1,2] hydrogen shift)
- C=CN=C=O.C=N: barrier 226 ± 2 kJ/mol, ΔE 84 ± 2 kJ/mol  (retro-[4+2] cycloaddition)
- C=NCCN=C=O: barrier 267 ± 2 kJ/mol, ΔE -3 ± 2 kJ/mol
- OC12CN1CC=N2: barrier 273 ± 2 kJ/mol, ΔE 88 ± 2 kJ/mol
- OC1=CNCC=N1: barrier 300 ± 2 kJ/mol, ΔE 35 ± 2 kJ/mol  ([1,3] hydrogen shift)

Reactions of NCC(O)(S)C(=S)C=C=O
- [NH3+]CC1(O)SC([O-])=CC1=S: barrier 133 ± 3 kJ/mol, ΔE -67 ± 3 kJ/mol
- NCC([OH2+])([S-])C(=S)C=C=O: barrier 150 ± 3 kJ/mol, ΔE 132 ± 3 kJ/mol  ([1,3] hydrogen shift)
- NCC1(S)OC(=O)C=C1S: barrier 151 ± 3 kJ/mol, ΔE -95 ± 3 kJ/mol
- NCC(=O)C(=S)C=C=O.S: barrier 165 ± 3 kJ/mol, ΔE 44 ± 3 kJ/mol  (loss of hydrogen sulfide)
- NCC1(O)SC(=O)CC1=S: barrier 168 ± 3 kJ/mol, ΔE -81 ± 3 kJ/mol
- NCC1(O)SC(O)=CC1=S: barrier 195 ± 3 kJ/mol, ΔE -49 ± 3 kJ/mol
- NCC(=S)C(=S)C=C=O.O: barrier 218 ± 3 kJ/mol, ΔE 71 ± 3 kJ/mol  (loss of water)

Reactions of C#CC(=O)C=C.O=NC1=CC1
- C#CC(=O)[C@@H]1C[C@H]2CC2=NO1: barrier 40 ± 3 kJ/mol, ΔE -228 ± 3 kJ/mol  ([4+2] cycloaddition)
- C#CC(=O)[C@@H]1CON=C2C[C@@H]21: barrier 46 ± 3 kJ/mol, ΔE -218 ± 3 kJ/mol  ([4+2] cycloaddition)
- C#C[C@@]1(C=C)ON=C2C[C@@H]2O1: barrier 51 ± 4 kJ/mol, ΔE -129 ± 3 kJ/mol  ([4+2] cycloaddition)
- C=CC(=O)C1=CC2CC2=NO1: barrier 60 ± 3 kJ/mol, ΔE -316 ± 3 kJ/mol  ([4+2] cycloaddition)
- C=CC([O-])=C=CC1CC1=[N+]=O: barrier 68 ± 9 kJ/mol, ΔE -51 ± 9 kJ/mol  (addition)

Reactions of O=CC1CNOC1=O
- C=NOC(=O)/C=C\O: barrier 178 ± 2 kJ/mol, ΔE 44 ± 2 kJ/mol
- O=C1ONC/C1=C/O: barrier 278 ± 2 kJ/mol, ΔE -3 ± 2 kJ/mol  ([1,3] hydrogen shift)
- O=CC1=C(O)ONC1: barrier 296 ± 2 kJ/mol, ΔE 65 ± 2 kJ/mol  ([1,3] hydrogen shift)
- O=C=C(C=O)CNO: barrier 320 ± 2 kJ/mol, ΔE 83 ± 2 kJ/mol
- O=C1ON2C[C@@H]1[C@@H]2O: barrier 338 ± 2 kJ/mol, ΔE 96 ± 2 kJ/mol